Addition: 25 computed examples (gas phase, electronic energies; relative to separate molecules; closed-shell steps only)

barrier, reaction energy in eV
N=C(O)N=S.OC#CCF>>N=C(O)N(S)C(=C=O)CF  0.43 ± 0.09  -2.81 ± 0.09
C=C1CSP1C.OC#CC=S>>CP1SCC1(C)C(=C=O)C=S  0.57 ± 0.03  -2.74 ± 0.03
C=NCN=O.Cl/C=C1\CN1>>C=NCN([O-])C(Cl)C1=[NH+]C1  0.71 ± 0.03  0.44 ± 0.09
C=C1CSP1C.OC#CC=S>>CP1SCC1CC(O)=C=C=S  0.97 ± 0.03  -2.05 ± 0.03
C=CC(=N)Cl.CC1(OP)CC1>>CC(POC1(C)CC1)C(=N)Cl  1.17 ± 0.03  -1.32 ± 0.03
C1=COCNN1.FC1C/C1=C\Cl>>FC1CC1C(Cl)[NH+]1COC=C[N-]1  1.23 ± 0.04  -0.11 ± 0.04
NC1C=C1O.SC1CC=CC1>>N[C@@H]1[C@H](O)[C@H]1[C@H]1C=C[C@@H](S)C1  1.26 ± 0.03  -2.00 ± 0.03
CCNCC=O.N=C=C(O)CS>>CCNCC(O)SCC(O)=C=N  1.33 ± 0.04  -0.75 ± 0.04
C=C1CC12NO2.OC/C=C/CS>>OC[C@@H](/C=C/S)C[C@H]1C[C@@]12NO2  1.38 ± 0.04  -1.54 ± 0.04
C/C(S)=C(\N)O.C1=CCSC=C1>>C[C@@](S)(C(=N)O)[C@@H]1CC=CCS1  1.41 ± 0.04  -1.05 ± 0.04
C=CC1CON1.C=CCCCS>>SCC/C=C\CCCC1CON1  1.41 ± 0.04  -1.09 ± 0.04
C=C(F)CCF.CNCC(C)=S>>C=C(CNC)SC(C)(F)CCF  1.42 ± 0.04  -0.74 ± 0.04
FC1=CNCN1.N=CC(N)(O)F>>N=C[C@@](N)(F)O[C@H]1NCN[C@@H]1F  1.44 ± 0.04  -1.04 ± 0.04
NC1C=C1O.SC1CC=CC1>>N[C@@H]1C(=O)[C@@H]1[C@@H]1CC[C@H](S)C1  1.44 ± 0.03  -1.79 ± 0.03
C=CC(=N)Cl.CC1(OP)CC1>>C/C=C(/Cl)NPOC1(C)CC1  1.45 ± 0.09  -1.28 ± 0.03
C#CC(C)C=N.O=C1NC1O>>C=C(OC1=N[C@@H]1O)[C@H](C)C=N  1.46 ± 0.03  -1.06 ± 0.03
C=C1CC1NO.FC1=CC(Br)S1>>C[C@@]1([C@]2(F)C=C(Br)S2)C[C@H]1NO  1.57 ± 0.04  -1.81 ± 0.04
NC1C=C1O.SC1CC=CC1>>N[C@@H]1C[C@@]1(O)SC1CC=CC1  1.60 ± 0.04  -2.04 ± 0.03
C=C1CC12NO2.OC/C=C/CS>>OCC[C@@H](CS)CC1=C[C@]12NO2  1.60 ± 0.04  -1.10 ± 0.04
C=C1CCBO1.FC1=NC1Cl>>C[C@@]1([C@]2(F)N=C2Cl)CCBO1  1.61 ± 0.03  -1.47 ± 0.03
CC(O)/C=N\O.S=C(Cl)N1CO1>>C[C@@H](O)[C@@H](N=O)[C@@](S)(Cl)N1CO1  1.66 ± 0.04  0.03 ± 0.04
CSC1NO1.N#CNC(O)S>>CS[C@@H]1ON1C(=N)N[C@@H](O)S  1.90 ± 0.03  -0.89 ± 0.03
C[C@@]12OC[C@@H]1S2.N/C=C/C=C=O>>C[C@@]12O[C@@H](C(=O)/C=C\CN)[C@@H]1S2  2.30 ± 0.04  -1.00 ± 0.04
C=C(Cl)C(=O)O.CC(O)C(=N)Cl>>C[C@@H](O[C@@](C)(Cl)C(=O)O)C(=N)Cl  2.42 ± 0.04  -0.70 ± 0.04
C=CC(=N)Cl.CC1(OP)CC1>>C=CC(Cl)NPOC1(C)CC1  2.69 ± 0.04  -1.19 ± 0.03